Easiest reactions found, calculated (gas phase, electronic energies; reactants and products apart)

Start: [N-]=[N+]=N/C=C/C1CC1

| product | barrier (kcal/mol) | reaction energy (kcal/mol) |
|---|---|---|
| C1=NC1C1CC1.N#N | 33.3 ± 2.1 | -25.5 ± 0.6 |
| N=NN=C=CC1CC1 | 64.5 ± 0.6 | +25.6 ± 0.6 |

Start: CCO.N#CCN=C=O

| product | barrier (kcal/mol) | reaction energy (kcal/mol) |
|---|---|---|
| CCOC(=N)CN=C=O | 49.8 ± 0.6 | -17.2 ± 0.6 |
| CCOCC#N.N=C=O | 71.6 ± 0.6 | -2.5 ± 0.6 |
| CC/N=C(\O)CN=C=O | 75.4 ± 0.6 | -18.4 ± 0.6 |